Computed reactions and their energies (gas phase, electronic energies; relative to separate molecules; products apart, ions in contact)

# C=N/C=C(C)\C(=C\C)ON
→ CC1=C(ON)C(C)CN=C1: reaction energy -96 ± 3 kJ/mol  (ring closure (ring of 6))
→ C/C=C1\O[NH2+]C[N-]C=C1C: reaction energy 116 ± 3 kJ/mol  (ring closure (ring of 7))
→ C=NCC(C)=C=CC.N=O: reaction energy 177 ± 9 kJ/mol
# O=C1CC[BH-]1O/C(Cl)=C1\C=[O+]C=N1
→ O=C1CCB1O/C(Cl)=C1\COC=N1: reaction energy -66 ± 4 kJ/mol  ([1,5] hydrogen shift)
# C#CCC=O.C/C(CF)=N/O
→ CC(C=C=CC=O)(CF)NO: reaction energy -69 ± 3 kJ/mol  (addition)
→ CC(/C=C/CC=O)(CF)N=O: reaction energy -84 ± 3 kJ/mol  (addition)
→ C#CCC(O)N(O)/C(C)=C/F: reaction energy -2 ± 3 kJ/mol  (addition)
→ C=C(CF)N(O)C(=C)CC=O: reaction energy -81 ± 3 kJ/mol  (addition)
# OC1=C(O)C1C(=S)Br
→ O=C=C(O)/C=C(/S)Br: reaction energy -114 ± 2 kJ/mol
→ O=C=C(O)CC(=S)Br: reaction energy -124 ± 2 kJ/mol
# CS[C@@](O)(CBr)[C@@H](C)F
→ CC(F)C(=O)CBr.CS: reaction energy 61 ± 3 kJ/mol  (loss of methanethiol)
→ CS[C@@H](C)[C@](O)(F)CBr: reaction energy -31 ± 3 kJ/mol
→ C=CC(O)(CBr)SC.F: reaction energy 61 ± 3 kJ/mol  (loss of hydrogen fluoride)
→ CC(F)/C(O)=C/Br.CS: reaction energy 86 ± 3 kJ/mol  (loss of methanethiol)
→ C/C(F)=C(\O)CBr.CS: reaction energy 93 ± 3 kJ/mol  (loss of methanethiol)
→ CS/C(=C\Br)C(C)F.O: reaction energy 69 ± 3 kJ/mol  (loss of water)
# NC(N)(S)C=O
→ NC([NH3+])([S-])C=O: reaction energy 49 ± 2 kJ/mol  ([1,3] hydrogen shift)
→ NC(=[NH2+])C=O.[SH-]: reaction energy 53 ± 2 kJ/mol  (dissociation)
→ NC1(N)SC1O: reaction energy 14 ± 2 kJ/mol
→ NC(N)=S.[C-]#[O+].[H][H]: reaction energy 37 ± 2 kJ/mol
# CC#CC(C)(Br)/N=C(/N)F
→ CC#CC(C)(Br)N=C=N.F: reaction energy 73 ± 3 kJ/mol  (loss of hydrogen fluoride)
# C[C@@H](O)[C@](N)(O)Cl
→ CC(O)C(N)=O.Cl: reaction energy -13 ± 2 kJ/mol  (loss of hydrogen chloride)
→ CC(O)C(=O)Cl.N: reaction energy 34 ± 2 kJ/mol  (loss of ammonia)
→ CC(O)C(=N)Cl.O: reaction energy 57 ± 2 kJ/mol  (loss of water)
→ C=CC(N)(O)Cl.O: reaction energy 82 ± 2 kJ/mol  (loss of water)
# CC(C)CNC=O
→ CC(C)C/N=C/O: reaction energy 49 ± 2 kJ/mol  ([1,3] hydrogen shift)
→ C=C(C)C.N=CO: reaction energy 120 ± 2 kJ/mol
→ CC(C)COC=N: reaction energy 66 ± 2 kJ/mol  ([1,3] shift of a group)
→ CC(C)CN.[C-]#[O+]: reaction energy 68 ± 2 kJ/mol  (loss of carbon monoxide)
→ C=C(C)C.NC=O: reaction energy 75 ± 2 kJ/mol
→ CCC(C)NC=O: reaction energy -3 ± 2 kJ/mol
→ C=NC=O.CCC: reaction energy 150 ± 2 kJ/mol
→ CC(C)C.N=C=O: reaction energy 29 ± 2 kJ/mol  (loss of isocyanic acid)
# CCC(O)(Br)C1(C=O)CC1
→ Br.CCC(=O)C1(C=O)CC1: reaction energy 35 ± 3 kJ/mol  (loss of hydrogen bromide)
→ CCC(=O)Br.OC=C1CC1: reaction energy 124 ± 3 kJ/mol
→ CC[C@@]1(Br)O[C@@H](O)C12CC2: reaction energy 55 ± 3 kJ/mol
→ CCC(=O)C(Br)(C=O)CC: reaction energy -54 ± 3 kJ/mol
→ CC.O=CC1(C(=O)Br)CC1: reaction energy 37 ± 3 kJ/mol  (loss of ethane)
# N=C=C1SCCCC1=O
→ N#CC1=C(O)CCCS1: reaction energy -79 ± 3 kJ/mol  ([1,5] hydrogen shift)
→ C=CCC(=O)C(=S)C=N: reaction energy 65 ± 3 kJ/mol
→ C=CCC(=O)C(S)=C=N: reaction energy 73 ± 3 kJ/mol
# O=CC(=O)C#COCO
→ C=O.O=C=CC(=O)C=O: reaction energy -99 ± 2 kJ/mol  (loss of formaldehyde)
→ O=C=C(CO)C(=O)C=O: reaction energy -187 ± 2 kJ/mol  ([1,3] shift of a group)
→ O=C=C=C(C=O)OCO: reaction energy -72 ± 2 kJ/mol  ([1,5] shift of a group)